Lowest calculated barriers found (gas phase, electronic energies; reactants and products apart; ±0.6 kcal/mol)

reaction, reaction energy, barrier (kcal/mol)
CC(=O)/C=C/Cl.NN>>CC(O)(/C=C/Cl)NN,-12,32
CC(=O)/C=C/Cl.NN>>CC(=O)CC(Cl)NN,-27,40
CC(=O)/C=C/Cl.NN>>CC(=O)C(CCl)NN,-20,43
CC(=O)/C=C/Cl.NN>>C=CCl.CC(=O)NN,-14,61